Calculated relative energies of isomers, kcal/mol (gas phase, electronic energies; best shapes found; ±0.6 kcal/mol)

C=CC1(C=N)CN=CO1 < C=CC1=CNCN=CO1 < C/C=C1/OC=N[C@@H]2N[C@H]12 < C=C[C@@]12C=NCN[C@@H]1O2 < C=CC12CN1CN=CO2 < C=C[C@@]1(C=N)O[C@@H]1N=C < C=CC1[CH-][NH+]=CN=CO1
0.0, 6.7, 10.2, 16.3, 18.5, 30.0, 32.6